Calculated relative energies of isomers, kcal/mol (gas phase, electronic energies; best shapes found; machine-learned potential, ±0.6 kcal/mol)

C=C1SCOC=C1C < C=C1C=CSCOC1 < CC12C=C1SCOC2
0, 10, 47

O=C1N=CC(COCO)O1 < O=C=NCC(=O)COCO < O=C(O)/N=C\C=C\OCO ≈ O=C=NC(C=O)COCO < O=C=N/C=C(\O)COCO
0, 1, 4, 4, 7

C=C(C)/C(F)=C1/CC1C < C/C=C(/C)C(F)=C1CC1 < CC/C(C)=C(/F)C1=CC1 < CC[C@@]1(C)C(F)=C2C[C@H]21
0, 3, 16, 42

C/C(=N\O)OCC(N)=O < CC(=O)OCC(=N)NO < C/C(=N\O)OCC(=N)O < CC1(NO)OCC(=N)O1 < C[C@@]12NO[C@@](N)(CO1)O2 < C/C(=N/O)OCC(=N)O < C/C(=N\O)OC(=N)CO
0, 5, 12, 13, 14, 16, 19

ClC1=CCSC=C1 ≈ Cl/C=C1\C=CSC1 < ClC1=C[C@@H]2S[C@@H]2C1 < C=C/C(Cl)=C\C=S
0, 0, 2, 16

CCCC1=C(C)OCS1 < C=C1OCSC1CCC < C=C=C(CCC)SCO
0, 4, 28